Loss of bromide, calculated (gas phase, no zero-point energy; products in contact; closed-shell steps only; from a machine-learned potential, ±0.7 kcal/mol)

(barrier, reaction energy; kcal/mol)
CC[SiH2][C@@](C)(N)[C@@](O)(Br)CO | CC[SiH2][C@@]1(C)[NH2+][C@]1(O)CO.[Br-] | 34.0 | 24.3
CPC(Br)N(C)C | C/P=C/[NH+](C)C.[Br-] | 52.7 | 24.1
C=NC(C)(CCBr)N(C)N | C=CC(C)(N=C)[NH+](C)N.[Br-] | 58.0 | 6.3
CPC(Br)N(C)C | C/P=C\[NH+](C)C.[Br-] | 53.4 | 28.0
C[C@@]1(N)[C@H](Br)[C@@H]1CCBr | CC(=[NH2+])/C=C\CCBr.[Br-] | 25.8 | -6.7